Isomers, calculated energies in kcal/mol (gas phase, no zero-point energy; best shapes found)

C=Cc1ccc(O)cc1  0.0
C=CC1=CCC(=O)C=C1  17.7 ± 0.4
C=C=C1C=CC(O)C=C1  43.8 ± 0.4

CC(=O)NCS  0.0
CC(=O)SCN  5.1 ± 0.4
CC1(O)NCS1  23.3 ± 0.4
C/C(O)=[NH+]\C[S-]  41.5 ± 0.5
C=[NH+]C(C)(O)[S-]  42.6 ± 0.4

C=C(C)C(=O)NC#CN  0.0
C=C(C)/C(O)=N\C#CN  8.7 ± 0.6
C=C(C)/C(O)=[NH+]/[C-]=C=N  29.6 ± 0.6

O=C[C@@H]1P[C@@H]1CO  0.0
OC[C@@H]1[C@@H]2[C@H](O)P21  16.4 ± 0.5
O=CC=[PH]=CCO  30.3 ± 0.5

CC/C(Br)=C\C(C)Br  0.0
CC/C(=C\Br)C(C)Br  0.8 ± 0.6
CC/C(=C/CBr)CBr  0.9 ± 0.6
CC[C@@]1(CBr)C[C@@H]1Br  8.7 ± 0.6

C=C=C(OC)/C(C)=N/C#N  0.0
C=C=C(OC)/C(C)=N\C#N  0.5 ± 0.7
C=C1C(OC)=C(C)N1C#N  5.8 ± 0.7
C=C=C(OC)C(=C)N=C=N  9.9 ± 0.7
COC1=C(CC#N)N=C1C  19.4 ± 0.7